Calculated reactions (gas phase, electronic energies; products apart; closed-shell steps only; from a machine-learned potential, ±0.6 kcal/mol)

N#C[CH2:1]C(C1CCC1)=[O:2]>>N#C/[CH:1]=C(\C1CCC1)[OH:2]
broken C1–H3; formed O2–H3
barrier 62 kcal/mol, reaction energy 5 kcal/mol

N#C[CH2:1]C(C1CCC1)=[O:2]>>N#C/[CH:1]=C(/C1CCC1)[OH:2]
broken C1–H3; formed O2–H3
barrier 65 kcal/mol, reaction energy 2 kcal/mol

N#CCC(=[O:1])[CH:2]1CCC1>>N#CCC([OH:1])=[C:2]1CCC1
broken C2–H3; formed O1–H3
barrier 75 kcal/mol, reaction energy 11 kcal/mol

O=[C:1]([CH2:2]C#[N:4])[CH:3]1CCC1>>C(=[CH2:2])=[NH:4].O=[C:1]=[C:3]1CCC1
broken C1–C2, C3–H5; formed N4–H5
barrier 77 kcal/mol, reaction energy 57 kcal/mol

O=C(C1CCC1)[CH2:1]C#[N:2]>>O=C(C1CCC1)[CH:1]=C=[NH:2]
broken C1–H3; formed N2–H3
barrier 84 kcal/mol, reaction energy 20 kcal/mol

N#C[CH2:2][C:1](=O)[CH:3]1CCC1>>C1C[CH2:3]C1.N#C[CH:2]=[C:1]=O
broken C1–C3, C2–H4; formed C3–H4
barrier 88 kcal/mol, reaction energy 30 kcal/mol